Lowest calculated barriers found (gas phase, electronic energies; relative to separate molecules; ±0.8 kcal/mol)

reactant: C1=CCC=C1.C=CCc1ccco1
product: C1=CC(C/C=C/c2ccco2)CC1
reaction energy: -24.4 kcal/mol
barrier: 32.7 kcal/mol


reactant: C#[N+][O-].CC(C)(C)c1ccco1
product: CC(C)(C/C=N\O)c1ccco1
reaction energy: -33.7 kcal/mol
barrier: 47.8 kcal/mol

reactant: C#[N+][O-].CC(C)(C)c1ccco1
product: CO/N=C\C1C=COC1=C(C)C
reaction energy: -8.3 kcal/mol
barrier: 71.9 kcal/mol


reactant: C=C/N=C(\O)C(=C)O
product: C=C(O)C(=O)/N=C\C
reaction energy: -7.3 kcal/mol
barrier: 25.3 kcal/mol

reactant: C=C/N=C(\O)C(=C)O
product: C=CNC1(O)CC1=O
reaction energy: 34.2 kcal/mol
barrier: 46.3 kcal/mol

reactant: C=C/N=C(\O)C(=C)O
product: C=C/N=C(\O)C(C)=O
reaction energy: -3.6 kcal/mol
barrier: 69.0 kcal/mol


reactant: C#CC=O.Nc1ccccc1
product: N[C@@]12C=C[C@@H](C=C1)C=C2C=O
reaction energy: -9.4 kcal/mol
barrier: 25.0 kcal/mol

reactant: C#CC=O.Nc1ccccc1
product: NC1=CC=CCC1C=C=C=O
reaction energy: 3.3 kcal/mol
barrier: 41.6 kcal/mol

reactant: C#CC=O.Nc1ccccc1
product: NC1(C=C=C=O)C=CC=CC1
reaction energy: 9.2 kcal/mol
barrier: 49.7 kcal/mol